Calculated reactions, lowest barriers found (gas phase, no zero-point energy; reactants and products apart)

CN[SiH](C)C.N#CCP
- CN[Si](C)(C)/N=C/CP: ΔE -26.1 ± 0.6 kcal/mol, activation energy 40.6 ± 0.6 kcal/mol
- CN(C(=N)CP)[SiH](C)C: ΔE -13.1 ± 0.6 kcal/mol, activation energy 51.8 ± 0.6 kcal/mol
- CN[Si](C)(C)C(P)C#N.[H][H]: ΔE -1.1 ± 0.6 kcal/mol, activation energy 64.0 ± 0.6 kcal/mol
- C.CN[Si@@H](C)[C@@H](P)C#N: ΔE -5.3 ± 0.6 kcal/mol, activation energy 76.7 ± 0.6 kcal/mol

C#CCOCC(C)CN
- C=C=C.CC(C=O)CN: ΔE +0.6 ± 0.6 kcal/mol, activation energy 47.5 ± 0.6 kcal/mol
- C#CCOCC(=C)C.N: ΔE +13.8 ± 0.6 kcal/mol, activation energy 75.0 ± 0.6 kcal/mol
- C#CC=O.CC(C)CN: ΔE +6.5 ± 0.6 kcal/mol, activation energy 92.8 ± 2.1 kcal/mol
- C#CCOCCC.C=N: ΔE +22.7 ± 0.6 kcal/mol, activation energy 108.8 ± 0.7 kcal/mol
- C#CCOCC(N)CC: ΔE +0.6 ± 0.6 kcal/mol, activation energy 120.9 ± 0.6 kcal/mol

C=C/C(=C/O)N=O
- C=C/C(C=O)=N/O: ΔE -11.8 ± 0.5 kcal/mol, activation energy 0.5 ± 0.5 kcal/mol
- C=CC1=NOC1O: ΔE -0.4 ± 0.5 kcal/mol, activation energy 40.7 ± 0.6 kcal/mol
- O=NC1=CCC1O: ΔE +18.6 ± 2.1 kcal/mol, activation energy 44.4 ± 0.5 kcal/mol